Computed barriers and reaction energies (gas phase, electronic energies; reactants and products apart; closed-shell steps only; ±0.7 kcal/mol)

reactant: C=C(C)C(N)[N:1](C(C)=[O:4])[NH:2][CH3:3]
product: C=C(C)C(N)/[N:1]=C(\C)[OH:4].[NH:2]=[CH2:3]
bonds: broken N1–N2, C3–H5; formed O4–H5
reaction energy: +8.7 kcal/mol
barrier: 60.1 kcal/mol

reactant: CNN(C(C)=O)C([C:2](C)=[CH2:1])[NH2:3]
product: CNN(C(C)=O)C1[C:2](C)([CH3:1])[NH:3]1
bonds: broken N3–H4; formed C1–H4, C2–N3
reaction energy: +6.3 kcal/mol
barrier: 75.4 kcal/mol

reactant: C=C(C)C(N)[N:1](C(C)=O)[NH:2][CH3:3]
product: C=C(C)C(N)[NH:1]C(C)=O.[NH:2]=[CH2:3]
bonds: broken N1–N2, C3–H4; formed N1–H4
reaction energy: -4.5 kcal/mol
barrier: 86.2 kcal/mol


reactant: C=[C:1]=C[C@:2](C)(O)[C@@H:3](C)N=[CH2:4]
product: C=[C:1](/C=[C:2](\C)O)[CH2:4]/N=[CH:3]/C
bonds: broken C2–C3; formed C1–C4
reaction energy: -17.9 kcal/mol
barrier: 29.0 kcal/mol

reactant: C=N[C@H](C)[C@:3](C)([CH:2]=C=[CH2:1])[OH:4]
product: C([CH3:1])#[CH:2].C=NC(C)[C:3](C)=[O:4]
bonds: broken C2–C3, O4–H5; formed C1–H5
reaction energy: +11.5 kcal/mol
barrier: 42.2 kcal/mol

reactant: C=C=C[C@:1](C)([OH:2])[C@@H:3](C)N=[CH2:4]
product: C/[CH:3]=N/[CH3:4].C=C=C[C:1](C)=[O:2]
bonds: broken C1–C3, O2–H5; formed C4–H5
reaction energy: +6.1 kcal/mol
barrier: 45.2 kcal/mol

reactant: C=N[C@H:3](C)[C@@](C)(O)[CH:2]=[C:1]=C
product: C=N[C@:3]1(C)[C@@](C)(O)[C@H:2]1[CH:1]=C
bonds: broken C3–H4; formed C1–H4, C2–C3
reaction energy: -4.3 kcal/mol
barrier: 54.1 kcal/mol

reactant: C=C=[CH:1][C@@:2](C)([C@@H](C)N=C)[OH:3]
product: C=C=[C:1]=[C:2](C)C(C)N=C.[OH2:3]
bonds: broken C1–H4, C2–O3; formed O3–H4
reaction energy: +21.3 kcal/mol
barrier: 70.9 kcal/mol


reactant: O[CH:3]([OH:4])[Br:5].SC[C:2]1=C([CH3:1])C1
product: O[CH:3]=[O:4].SC[CH:2]1CC1=[CH2:1].[BrH:5]
bonds: broken C1–H6, C3–Br5, O4–H7; formed C2–H7, H6–Br5
reaction energy: -12.3 kcal/mol
barrier: 24.4 kcal/mol


reactant: N(=[CH2:3])[CH2:4]C1NS1.O[C:1]1=[N:2]CC1F
product: O[C@@H:1]1[C@H](F)C[N:2]1[CH2:3]/N=[CH:4]/[C@@H]1NS1
bonds: broken C4–H5; formed C1–H5, N2–C3
reaction energy: -17.2 kcal/mol
barrier: 32.2 kcal/mol

reactant: N(=[CH2:3])[CH2:4]C1NS1.O[C:1]1=[N:2]CC1F
product: O[C@:1]1([CH2:3]/N=[CH:4]/[C@@H]2NS2)[C@H](F)C[NH:2]1
bonds: broken C4–H5; formed C1–C3, N2–H5
reaction energy: -23.3 kcal/mol
barrier: 32.9 kcal/mol


reactant: CC(=C=[NH:1])/C=C(/O)[O:2][OH:3]
product: CC(=C=[NH+:1][OH:3])/C=C(/O)[O-:2]
bonds: broken O2–O3; formed N1–O3
reaction energy: -36.9 kcal/mol
barrier: 2.3 kcal/mol


reactant: CO[C:3](C)(C(O)=[O:4])[S:2][CH2:1]C
product: CO[C:3](C)=C(O)[OH:4].C[CH:1]=[S:2]
bonds: broken C1–H5, S2–C3; formed O4–H5
reaction energy: +43.7 kcal/mol
barrier: 55.6 kcal/mol

reactant: CCS[C:1](C)(C(O)=[O:4])[O:2][CH3:3]
product: CCS[C:1](C)=C(O)[OH:4].[O:2]=[CH2:3]
bonds: broken C1–O2, C3–H5; formed O4–H5
reaction energy: +33.1 kcal/mol
barrier: 64.8 kcal/mol

reactant: C[CH2:1][S:2][C:3](C)(C(=O)O)[O:4]C
product: C[C:3](C(=O)O)=[S:2].C[CH2:1][O:4]C
bonds: broken C1–S2, C3–O4; formed C1–O4
reaction energy: +19.3 kcal/mol
barrier: 71.3 kcal/mol

reactant: CCS[C:1](C(=O)O)([CH3:2])[O:3]C
product: CCS[C:1](C(=O)O)=[CH2:2].C[OH:3]
bonds: broken C1–O3, C2–H4; formed O3–H4
reaction energy: +15.1 kcal/mol
barrier: 74.8 kcal/mol

reactant: CCS[C:1](C)(OC)[C:2](=O)[OH:3]
product: CCS[CH:1](C)OC.O=[C:2]=[O:3]
bonds: broken C1–C2, O3–H4; formed C1–H4
reaction energy: -9.2 kcal/mol
barrier: 77.6 kcal/mol